Computed barriers for different R in [R]C1C(=O)NC(=O)C1C=C ([1,3] hydrogen shift) (electronic energies, gas phase; closed-shell steps only; lowest routes found; machine-learned potential, ±4 kJ/mol)

R = propargyl: C#CC[C@@H]1C(=O)NC(=O)[C@H]1C=C → C#CC[C@@H]1C(=O)N=C(O)[C@H]1C=C

| R | barrier (kJ/mol) | reaction energy (kJ/mol) |
|---|---|---|
| propargyl | 243 | 73 |
| 2-hydroxyethyl | 230 | 71 |
| H | 229 | 69 |
| methylthio | 228 | 67 |
| methoxymethyl | 228 | 69 |